Retro-[2+1] cycloaddition, calculated (gas phase, no zero-point energy; products apart; machine-learned potential)

(reaction energy; kJ/mol)
- N#CC1=NC1=N → N#CC#N.[C-]#[NH+]: -66 ± 2
- C/C=N/[C@H]1C(=O)[C@H]1O → C/C=N/C=C\O.[C-]#[O+]: -141 ± 2
- O=C1NC1(F)Cl → N=C(F)Cl.[C-]#[O+]: -106 ± 2
- O=C1NC1O → N=CO.[C-]#[O+]: -118 ± 1
- CC1(C(N)=O)CC1=O → C=C(C)C(N)=O.[C-]#[O+]: -78 ± 2
- N=C1NC1C/C(S)=C/S → N=CC/C(S)=C/S.[C-]#[NH+]: 17 ± 3
- O=C1[C@@]2(Br)C[C@@]12F → FC1=C(Br)C1.[C-]#[O+]: 49 ± 2
- O=C1CC1(O)O → C=C(O)O.[C-]#[O+]: -120 ± 1